Isomers, calculated energies in kcal/mol (electronic energies, gas phase; best shapes found; ±0.8 kcal/mol)

COP(=O)(OC)OC(C=O)C(C)=O < COP(=O)(OC)O/C=C/OC(C)=O < C=C(O)O/C=C/OP(=O)(OC)OC
0.0, 1.5, 29.4

C/N=C(\O)C(C)=S < C=N/C(O)=C(\C)S < C=C(S)/C(O)=N/C < CN1C(=O)C1(C)S < C=C1SC1(O)NC
0.0, 11.3, 11.6, 24.4, 27.0

C=C=C1/C(=N/C)C(=O)CC1O < C=NC1=C(C(C)O)C(=C)C1=O < C=C=C(C(=C=O)N=C)C(C)O
0.0, 0.8, 22.8

C[C@H]1CC[C@@]2(Cl)S[C@H](N)C[C@H]12 < C=C[C@@]1(Cl)S[C@H](N)C[C@@H]1CC < C=C[C@](S)(Cl)[C@@H](CC)CC=N < C=C[C@@H](Cl)S[C@H](N)C/C=C\C
0.0, 10.8, 30.7, 33.4